Easiest reactions found, calculated (gas phase, electronic energies; reactants and products apart; closed-shell steps only; from a machine-learned potential)

reaction, barrier, reaction energy (kcal/mol)
CC1(SCN)CO1 -> CC(=O)C[NH2+]C[S-] | 38 ± 1 | 0 ± 1
CC1(SCN)CO1 -> CC(C=O)SCN | 48 ± 1 | -20 ± 1
CC1(SCN)CO1 -> C/C(C[O-])=[S+]\CN | 53 ± 2 | 43 ± 1
CC1(SCN)CO1 -> CC(=S)COCN | 54 ± 1 | -8 ± 1
CC1(SCN)CO1 -> CC(=O)CSCN | 56 ± 1 | -26 ± 1
CC1(SCN)CO1 -> C=C(CO)SCN | 56 ± 1 | -8 ± 1
CC1(SCN)CO1 -> CC1(CO)NCS1 | 62 ± 1 | -8 ± 1
CC1(SCN)CO1 -> C=C1CO1.NCS | 76 ± 1 | 34 ± 1
C=COPO.FC1=C2CC12F -> C=COP(O)C1CC(F)=C1F | 9 ± 1 | -77 ± 1
C=COPO.FC1=C2CC12F -> OPOCC[C@@]1(F)C2=C[C@]21F | 22 ± 1 | -29 ± 1
CN1C2=C(C=S)OCN1CC2 -> C=NCC/C(=N/C)C(=O)C=S | 19 ± 1 | -34 ± 1
CC#CCCOC(C)=O -> C=CC#CC.CC(=O)O | 51 ± 1 | 14 ± 1
CC#CCCOC(C)=O -> CC1=C=CCOC1(C)O | 68 ± 1 | 35 ± 1
CC#CCCOC(C)=O -> CC1=C2CCOC2(C)O1 | 74 ± 1 | 21 ± 1
CC#CCCOC(C)=O -> C=C(O)OCCC#CC | 74 ± 1 | 26 ± 1
CC#CCCOC(C)=O -> CC1=C=CCOC(C)O1 | 76 ± 1 | 32 ± 1
CC#CCCOC(C)=O -> C=C=O.CC#CCCO | 77 ± 1 | 40 ± 1
CC#CCCOC(C)=O -> CC(=O)O.CC1=C2CC12 | 78 ± 1 | 57 ± 1
CC#CCCOC(C)=O -> C=C=C(C)COC(C)=O | 78 ± 1 | 2 ± 1
CC#CCCOC(C)=O -> C=C1OCCC=C(C)O1 | 101 ± 1 | 8 ± 1
CC#CC(N)(F)CC -> CC#CC(=N)CC.F | 41 ± 1 | 11 ± 1
CC#CC(N)(F)CC -> C[C@@H]1CC[C@]2(F)[NH2+][C-]12 | 75 ± 1 | 38 ± 1
CC#CC(N)(F)CC -> CC1=CC(N)(F)CC1 | 77 ± 1 | -31 ± 1
CC#CC(N)(F)CC -> C#CC.CCC(=N)F | 80 ± 1 | 17 ± 1
CC#CC(N)(F)CC -> CC#C/C(F)=C/C.N | 81 ± 1 | 20 ± 1
CC#CC(N)(F)CC -> CC.CC#CC(=N)F | 107 ± 1 | 19 ± 1
C=C(CC)C(C)(S)/N=N/C -> C=C(CC)C(C)=S.CN=N | 84 ± 1 | 16 ± 1
CC1=C([SiH3])CN(C2CC2)CC1 -> CC1=C([SiH3])C[NH+](C2CC2)C[CH-]1 | 63 ± 1 | 44 ± 1
BOC(O)(C=N)N(C)CC -> BO.CCN(C)C(=O)C=N | 24 ± 1 | -7 ± 1
BOC(O)(C=N)N(C)CC -> BOC(=O)C=N.CCNC | 35 ± 1 | 9 ± 1
BOC(O)(C=N)N(C)CC -> CCN(C)C1(O)CNBO1 | 36 ± 1 | -50 ± 1
BOC(O)(C=N)N(C)CC -> BO[C@@]1(N(C)CC)O[C@@H]1N | 66 ± 1 | 8 ± 1